Lowest calculated barriers found (gas phase, no zero-point energy; reactants and products apart; ±0.02 eV)

**CC1(F)N=CNO1**
* C/C(F)=N\C=[NH+]/[O-], barrier 1.22 eV, reaction energy 0.78 eV  (ring opening)
* Cc1ncno1.F, barrier 1.77 eV, reaction energy -0.55 eV  (loss of hydrogen fluoride)
* C=C1N=CNO1.F, barrier 2.08 eV, reaction energy 0.92 eV  (loss of hydrogen fluoride)
* CC1(F)N=C[N-][OH+]1, barrier 2.31 eV, reaction energy 1.46 eV  ([1,2] hydrogen shift)


**C=NCN(C)S.NC/C(N)=C\O**
* CN(S)CNCC(N)(C=O)CN, barrier 0.92 eV, reaction energy -1.17 eV  (addition)


**CSC1=CC(C)O1**
* C/C=C/C(=O)SC, barrier 0.97 eV, reaction energy -1.50 eV  (ring opening)
* C#CSC.CC=O, barrier 2.98 eV, reaction energy 0.81 eV  (retro-[2+2] cycloaddition)